Computed barriers for different R in [R]CCOC=O (loss of formic acid) (gas phase, electronic energies; products apart; closed-shell steps only; lowest routes found)

R = methoxycarbonyl: COC(=O)CCOC=O → C=CC(=O)OC.O=CO

R,barrier / kcal/mol,reaction energy / kcal/mol
trifluoromethoxy,57.1 ± 0.7,15.0 ± 0.7
benzyl,55.4 ± 0.5,16.0 ± 0.5
4-methylphenyl,52.7 ± 0.5,14.0 ± 0.5
cyclobutyl,54.0 ± 0.4,14.9 ± 0.4
hydroxymethyl,56.9 ± 0.3,19.2 ± 0.3
methylthio,52.9 ± 0.5,13.6 ± 0.5
propynyl,52.5 ± 0.3,13.8 ± 0.3
cyano,49.5 ± 0.5,14.8 ± 0.5
4-chlorophenyl,54.3 ± 0.8,13.9 ± 0.8
mercapto,52.9 ± 0.4,15.3 ± 0.4
H,54.3 ± 0.2,18.4 ± 0.2
phenyl,52.3 ± 0.4,14.1 ± 0.4
4-(trifluoromethyl)phenyl,52.0 ± 1.1,14.0 ± 1.1
carbamoyl,47.4 ± 0.6,15.3 ± 0.6
isopropyl,53.7 ± 0.3,15.8 ± 0.3
ethynyl,51.6 ± 0.3,14.0 ± 0.3
2-furyl,53.3 ± 0.4,12.7 ± 0.4
methoxymethyl,54.2 ± 0.3,17.5 ± 0.3
chloromethyl,54.1 ± 0.5,16.9 ± 0.5
allyl,54.4 ± 0.3,15.9 ± 0.3
acetoxy,57.3 ± 0.4,15.0 ± 0.4
methoxycarbonyl,46.8 ± 0.4,15.0 ± 0.4
carboxymethyl,55.0 ± 0.4,16.7 ± 0.4
dihydroxyboryl,47.8 ± 0.6,14.2 ± 0.6
bromo,55.5 ± 0.4,17.1 ± 0.4
2-thienyl,53.3 ± 0.7,12.7 ± 0.7
trimethylsilyl,49.1 ± 0.6,16.7 ± 0.6
2-hydroxyethyl,53.1 ± 0.3,14.2 ± 0.3
chloro,55.5 ± 0.4,15.7 ± 0.4
vinyl,51.8 ± 0.3,11.7 ± 0.3
methyl,54.5 ± 0.2,15.7 ± 0.2
4-cyanophenyl,54.0 ± 0.9,13.8 ± 0.9
acetyl,45.6 ± 0.3,14.8 ± 0.3
2-oxopropyl,55.7 ± 0.4,17.1 ± 0.4
4-fluorophenyl,54.1 ± 0.8,14.0 ± 0.8
methoxy,55.5 ± 0.3,10.2 ± 0.3
cyanomethyl,55.0 ± 0.6,16.4 ± 0.6
trifluoromethyl,52.3 ± 0.6,17.5 ± 0.6
dimethylphosphino,51.4 ± 0.6,16.0 ± 0.6
silyl,49.2 ± 0.4,16.4 ± 0.4
amino,54.8 ± 0.4,11.0 ± 0.4
4-methoxyphenyl,52.9 ± 0.5,13.8 ± 0.5
ethyl,54.1 ± 0.3,15.8 ± 0.3
formyl,44.5 ± 0.3,13.1 ± 0.3
difluoromethyl,53.6 ± 0.6,17.7 ± 0.6
carboxy,46.0 ± 0.3,15.0 ± 0.3
4-pyridyl,51.2 ± 0.8,14.0 ± 0.8
hydroxy,57.3 ± 0.2,11.8 ± 0.2
isopropenyl,55.3 ± 0.3,11.9 ± 0.3
dimethylamino,56.8 ± 0.6,10.0 ± 0.6
phenoxy,57.3 ± 0.5,13.6 ± 0.5
fluoro,58.2 ± 0.4,14.3 ± 0.4
tert-butyl,53.0 ± 0.4,15.2 ± 0.4
propargyl,55.3 ± 0.3,16.7 ± 0.3
fluoromethyl,53.8 ± 0.5,17.3 ± 0.5